Calculated reaction path (gas phase, electronic energies; machine-learned potential, ±0.03 eV)

C=CC(S(C)=O)S(C)(=O)=O → C=CC([S+](C)O)=S(C)(=O)[O-] ([1,3] hydrogen shift)

20
reactant, positions in Å
C 1.110 -0.493 2.414
C 0.124 -0.605 1.526
C 0.066 0.220 0.285
S -1.246 1.510 0.570
C -1.192 2.315 -1.031
O -0.595 2.438 1.519
S -0.263 -0.772 -1.173
C 0.768 -2.192 -0.977
O 0.207 -0.051 -2.320
O -1.634 -1.190 -1.100
H 1.107 -1.074 3.324
H 1.929 0.195 2.258
H -0.714 -1.270 1.701
H 0.986 0.781 0.116
H -1.795 3.211 -0.906
H -0.165 2.579 -1.273
H -1.620 1.666 -1.791
H 1.800 -1.873 -0.866
H 0.436 -2.774 -0.123
H 0.642 -2.754 -1.900

20
transition state, 1.92 eV above the reactant
C 0.755 -0.780 2.542
C -0.089 -0.787 1.510
C 0.055 0.167 0.368
S -1.027 1.583 0.610
C -1.520 2.152 -1.010
O 0.249 2.432 0.969
S -0.070 -0.655 -1.193
C 1.165 -1.909 -1.046
O 0.342 0.240 -2.238
O -1.355 -1.298 -1.312
H 0.629 -1.463 3.370
H 1.585 -0.088 2.577
H -0.915 -1.492 1.489
H 0.838 1.429 0.656
H -1.996 3.115 -0.844
H -0.648 2.235 -1.649
H -2.232 1.436 -1.419
H 2.120 -1.440 -0.834
H 0.885 -2.615 -0.272
H 1.183 -2.392 -2.022

20
product, 0.67 eV relative to the reactant
C -0.374 -0.854 2.702
C -0.604 -1.075 1.403
C -0.379 -0.143 0.295
S -0.397 1.487 0.550
C -1.396 2.253 -0.728
O 1.031 2.178 0.156
S 0.168 -0.746 -1.217
C 1.590 -1.722 -0.828
O 0.644 0.406 -1.968
O -0.777 -1.626 -1.838
H -0.651 -1.591 3.440
H 0.066 0.070 3.057
H -1.034 -2.026 1.102
H 1.258 1.809 -0.720
H -1.323 3.329 -0.588
H -1.035 1.950 -1.705
H -2.414 1.910 -0.566
H 2.325 -1.099 -0.327
H 1.286 -2.549 -0.192
H 1.968 -2.093 -1.778

Changing bonds at start, saddle and product (Å; atoms numbered as listed): C3-H14 1.09, 1.51, 2.74; O6-H14 2.69, 1.21, 0.98